Isomers by computed energy, kJ/mol (gas phase, electronic energies; best shapes found; from a machine-learned potential, ±2 kJ/mol)

isomer,energy
CCOC(N)C(C)=N,0
CCOC(C)(N)C=N,11
CCO[C@]1(C)N[C@H]1N,72